Calculated reactions, lowest barriers found (electronic energies, gas phase; products apart; closed-shell steps only)

reaction, barrier, reaction energy (kcal/mol)
C=C(OC=O)N(C)C(C)(C)F>>C=C(C)N(C)C(=C)OC=O.F  38.7 ± 0.8  16.3 ± 0.8
C=C(OC=O)N(C)C(C)(C)F>>C/N=C(/C)OC=O.C=C(C)F  55.2 ± 0.9  13.3 ± 0.8
C=C(OC=O)N(C)C(C)(C)F>>[CH-]=C(OC=O)[NH+](C)C(C)(C)F  71.3 ± 0.8  64.8 ± 0.8
C=C(OC=O)N(C)C(C)(C)F>>C=C(C)F.C=C(NC)OC=O  75.2 ± 0.8  25.1 ± 0.8
C=C(OC=O)N(C)C(C)(C)F>>C=C(O)N(C)C(C)(F)CC=O  83.9 ± 0.8  10.5 ± 0.8
C=C(OC=O)N(C)C(C)(C)F>>C=C1OC(O)CN1C(C)(C)F  89.0 ± 0.8  -2.6 ± 0.8
CSCCCC(C)S>>C=CCCCSC.S  68.4 ± 0.6  22.5 ± 0.6
CSCCCC(C)S>>C=CCC(C)S.CS  76.5 ± 0.6  22.6 ± 0.6
CSCCCC(C)S>>CC=S.CCCSC  78.9 ± 0.6  22.2 ± 0.6
CSCCCC(C)S>>CSCCCC(C)=S.[H][H]  83.1 ± 0.6  30.9 ± 0.6
CSCCCC(C)S>>C.CSCCCC=S  89.8 ± 2.1  20.1 ± 0.6
O=C(CB(O)O)[C@H](O)[C@@H]1CO1>>O=CCC(O)C(=O)CB(O)O  59.5 ± 2.1  -25.1 ± 0.8
O=C(CB(O)O)[C@H](O)[C@@H]1CO1>>CC(=O)C(O)C(=O)CB(O)O  67.0 ± 2.2  -30.0 ± 0.8
O=C(O)CC(=O)CO>>C=C(O)CO.O=C=O  30.5 ± 0.3  5.0 ± 0.3
O=C(O)CC(=O)CO>>O=C1COC(O)(O)C1  42.9 ± 0.3  6.9 ± 0.3
O=C(O)CC(=O)CO>>O.O=C1COC(=O)C1  49.4 ± 0.3  8.5 ± 0.3
O=C(O)CC(=O)CO>>O=C(O)/C=C(/O)CO  59.1 ± 0.3  4.5 ± 0.3
O=C(O)CC(=O)CO>>O/C=C1/CC(O)(O)O1  62.2 ± 0.3  34.2 ± 0.3
O=C(O)CC(=O)CO>>O=C(O)/C=C(\O)CO  63.2 ± 0.3  -1.0 ± 0.3
O=C(O)CC(=O)CO>>O=C(C=C(O)O)CO  64.2 ± 0.3  4.8 ± 0.3
O=C(O)CC(=O)CO>>O=C(O)C/C(O)=C\O  70.2 ± 0.3  9.9 ± 0.3
C=C[C@H]1N[C@H](C)CC1=O>>C=C[C@H]1[NH2+][C@H](C)C=C1[O-]  58.6 ± 0.6  37.9 ± 0.6
C=C[C@H]1N[C@H](C)CC1=O>>C=CC(C=O)NC(=C)C  66.4 ± 0.6  16.2 ± 0.6
C=C[C@H]1N[C@H](C)CC1=O>>C=C/C=C(\O)CC(C)=N  81.6 ± 2.1  6.0 ± 0.6
C=C[C@H]1N[C@H](C)CC1=O>>C=CCNC(C)C=C=O  86.0 ± 0.7  24.6 ± 0.6
CC(O)/C(O)=N/C(S)=C\F>>CC(O)C(=O)/N=C(/S)CF  27.3 ± 0.7  -7.6 ± 0.7
CC(O)/C(O)=N/C(S)=C\F>>CC(O)/C(O)=[NH+]/C([S-])=C\F  33.8 ± 0.7  17.8 ± 0.7
CC(O)/C(O)=N/C(S)=C\F>>CC(O)C(=O)N=C=CF.S  41.7 ± 0.7  34.4 ± 0.7
CC(O)/C(O)=N/C(S)=C\F>>CC(O)/C(O)=N/C(=S)CF  48.7 ± 0.7  -10.1 ± 0.7
CC(O)/C(O)=N/C(S)=C\F>>C[C@H](O)[C@@]1(O)N=C(S)[C@H]1F  58.4 ± 0.7  9.9 ± 0.7
C[C@H]1CCC[C@@H](N)C1>>C[C@H]1CC[CH-][C@@H]([NH3+])C1  75.5 ± 0.6  74.9 ± 0.6
C[C@H]1CCC[C@@H](N)C1>>C[C@@H]1[CH-][C@H]([NH3+])CCC1  80.0 ± 0.6  74.1 ± 0.6
C[C@H]1CCC[C@@H](N)C1>>CCCC(C)CC=N  103.1 ± 0.6  18.1 ± 0.6
C[C@H]1CCC[C@@H](N)C1>>CC(C)CCCC=N  103.2 ± 0.6  17.3 ± 0.6
C[C@H]1CCC[C@@H](N)C1>>C[C@H]1CC[C@@H](CN)C1  118.6 ± 0.6  8.0 ± 0.6